Calculated reactions, lowest barriers found (gas phase, electronic energies; products apart; ±2 kJ/mol)

reaction, barrier, reaction energy (kJ/mol)
CNC(=C=CCl)OC>>C#C/C(=N/C)OC.Cl,55,+76
CNC(=C=CCl)OC>>C/N=C(/C=C\Cl)OC,173,-69
CNC(=C=CCl)OC>>CNC(=O)/C(C)=C\Cl,218,-208
CNC(=C=CCl)OC>>C=O.CNC#CCCl,235,+85